Computed reactions, easiest found (gas phase, no zero-point energy; closed-shell steps only)

{
  "reactant": "CC1COCCN1C",
  "reactions_kcal_mol": [
    {
      "product": "CCOC/C(C)=N\\C",
      "barrier": 93.9,
      "reaction_energy": 9.5,
      "error": 2.1
    },
    {
      "product": "CC(C)N(C)CC=O",
      "barrier": 96.3,
      "reaction_energy": 4.1,
      "error": 2.1
    }
  ]
}